[R]C#C with formic acid (addition): calculated barriers for 11 substituents R (gas phase, electronic energies; relative to separate molecules; lowest routes found; from a machine-learned potential)

R = carboxy: C#CC(=O)O.O=CO → O=CO/C=C/C(=O)O

barrier, reaction energy (kJ/mol)
isopropyl: 152 ± 1, -110 ± 1
tert-butyl: 150 ± 2, -109 ± 2
chloro: 143 ± 2, -135 ± 2
H: 137 ± 1, -110 ± 1
chloromethyl: 143 ± 2, -123 ± 2
ethyl: 153 ± 1, -109 ± 1
difluoromethyl: 125 ± 2, -125 ± 2
vinyl: 153 ± 1, -121 ± 1
carboxy: 112 ± 1, -144 ± 1
benzyl: 157 ± 2, -112 ± 2
acetamido: 123 ± 3, -131 ± 3